Calculated reactions, lowest barriers found (gas phase, no zero-point energy; reactants and products apart)

CC1=C(CN=O)N2OCC12
- C=O.CC1=C(CN=O)N=C1: Ea = 24 ± 1 kcal/mol; reaction energy +9 ± 1 kcal/mol
- C=C1C(CN=O)=NC1CO: Ea = 25 ± 2 kcal/mol; reaction energy -44 ± 1 kcal/mol
- C[C@H]1C(CN=O)=N[C@@H]1C=O: Ea = 27 ± 2 kcal/mol; reaction energy -54 ± 1 kcal/mol
- C=C/C(C)=C(/CN=O)N=O: Ea = 46 ± 2 kcal/mol; reaction energy -20 ± 1 kcal/mol
C[C@H]1C=C[Si@H](C)[C@@]1(F)CN
- C[C@H]1C=C[Si@](C)(F)[C@@H]1CN: Ea = 42 ± 1 kcal/mol; reaction energy -55 ± 1 kcal/mol
- CC1=C(CN)[SiH](C)C=C1.F: Ea = 50 ± 1 kcal/mol; reaction energy +8 ± 1 kcal/mol
COC1=CC(N)O1
- COC(=O)/C=C/N: Ea = 4 ± 1 kcal/mol; reaction energy -41 ± 1 kcal/mol
C[SiH]1C=NC1.O=C1CC2ON12
- C[Si@H]1C=N[C@@H]1[C@]1(O)C[C@@H]2ON21: Ea = 32 ± 1 kcal/mol; reaction energy -17 ± 1 kcal/mol
- C[SiH]1CN1/C=N/C(=O)CC=O: Ea = 33 ± 2 kcal/mol; reaction energy -91 ± 1 kcal/mol
- C[Si@H]1CN=CN2C(=O)C[C@@H]2O1: Ea = 35 ± 2 kcal/mol; reaction energy -131 ± 1 kcal/mol
- C[Si@]1(O[C@H]2CC(=O)N2)C=NC1: Ea = 37 ± 2 kcal/mol; reaction energy -114 ± 1 kcal/mol
C#CSNC.N=CC1(S)CC1
- CNS[C]CSC1(C=N)CC1: Ea = 38 ± 1 kcal/mol; reaction energy 0 ± 1 kcal/mol
- C=C(SNC)SC1(C=N)CC1: Ea = 41 ± 1 kcal/mol; reaction energy -39 ± 1 kcal/mol
C[C@H](O)[C@@H](CCO)N=O
- CC=O.OCC/C=N/O: Ea = 29 ± 1 kcal/mol; reaction energy -2 ± 1 kcal/mol
- C=CO.OCC/C=N/O: Ea = 40 ± 1 kcal/mol; reaction energy +7 ± 1 kcal/mol
- CC(O)/C(CCO)=N\O: Ea = 66 ± 1 kcal/mol; reaction energy -20 ± 1 kcal/mol
- C=CC(CCO)N=O.O: Ea = 72 ± 1 kcal/mol; reaction energy +16 ± 1 kcal/mol